Lowest calculated barriers found (gas phase, electronic energies; products apart; from a machine-learned potential, ±0.6 kcal/mol)

**CCO[C@@](C)(Cl)[C@H](N)S**

| product | barrier (kcal/mol) | reaction energy (kcal/mol) | kind |
|---|---|---|---|
| C=C(OCC)C(N)S.Cl | 30.2 | 21.0 | loss of hydrogen chloride |
| CCO[C@@](C)(Cl)[C@H]([NH3+])[S-] | 30.9 | 17.1 | [1,3] hydrogen shift |
| CCOC(C)(Cl)C=N.S | 49.6 | 18.0 | loss of hydrogen sulfide |
| CC(=O)C(N)S.CCCl | 64.2 | 3.4 |  |
| C=C.C[C@](O)(Cl)[C@H](N)S | 66.4 | 13.2 | loss of ethylene |